Easiest reactions found, calculated (gas phase, no zero-point energy; products apart; closed-shell steps only; from a machine-learned potential)

# CO/C=C(/O)CC#N
- C=C=N.COC=C=O: activation energy 59.5 ± 0.6 kcal/mol, energy change 52.5 ± 0.6 kcal/mol
- COC=C=CC#N.O: activation energy 74.5 ± 0.6 kcal/mol, energy change 26.3 ± 0.6 kcal/mol  (loss of water)
- CO/C=C(/O)C1C=N1: activation energy 76.1 ± 2.1 kcal/mol, energy change 41.6 ± 0.6 kcal/mol


# CS(=O)C/C(O)=C/C(F)(F)F
- C=C(O)C(OSC)C(F)(F)F: activation energy 33.0 ± 0.8 kcal/mol, energy change 8.6 ± 0.8 kcal/mol  ([2,3] sigmatropic shift)
- CS(=O)CC(=O)CC(F)(F)F: activation energy 36.7 ± 0.8 kcal/mol, energy change -7.2 ± 0.8 kcal/mol
- C=C(O)CC(F)(F)F.C=S=O: activation energy 42.4 ± 0.8 kcal/mol, energy change 16.7 ± 0.8 kcal/mol
- C[S+](O)[CH-]/C(O)=C/C(F)(F)F: activation energy 49.2 ± 0.8 kcal/mol, energy change 22.0 ± 0.8 kcal/mol  ([1,3] hydrogen shift)
- [CH2-][S+](O)C/C(O)=C/C(F)(F)F: activation energy 51.5 ± 0.8 kcal/mol, energy change 27.4 ± 0.8 kcal/mol  ([1,3] hydrogen shift)
- O=C=CC(F)(F)F.[CH2-][S+](C)O: activation energy 51.9 ± 0.8 kcal/mol, energy change 48.2 ± 0.8 kcal/mol
- CS(=O)C1C(O)C1C(F)(F)F: activation energy 82.5 ± 2.2 kcal/mol, energy change 9.8 ± 0.8 kcal/mol


# C=C(O)CCOC
- COCCC(C)=O: activation energy 59.5 ± 0.3 kcal/mol, energy change -9.5 ± 0.3 kcal/mol  ([1,3] hydrogen shift)
- C=CC(=C)O.CO: activation energy 67.5 ± 0.3 kcal/mol, energy change 16.4 ± 0.3 kcal/mol  (loss of methanol)
- C=C=CCOC.O: activation energy 83.0 ± 0.3 kcal/mol, energy change 32.3 ± 0.3 kcal/mol  (loss of water)
- C#CCCOC.O: activation energy 87.0 ± 0.3 kcal/mol, energy change 32.2 ± 0.3 kcal/mol  (loss of water)


# N=NC[C@H](O)S[C@H](S)Cl
- N=NCC(O)S.S=CCl: activation energy 46.2 ± 0.7 kcal/mol, energy change 19.4 ± 0.6 kcal/mol
- C=NN.O=CSC(S)Cl: activation energy 47.2 ± 0.6 kcal/mol, energy change 8.1 ± 0.6 kcal/mol
- N=NCC=O.SC(S)Cl: activation energy 57.0 ± 0.6 kcal/mol, energy change 17.7 ± 0.6 kcal/mol


# C[C@H]1S[C@@]1(C)CBr
- C/C(S)=C(/C)CBr: activation energy 55.8 ± 2.1 kcal/mol, energy change 4.1 ± 0.5 kcal/mol
- C=C(C)C(C)SBr: activation energy 56.4 ± 2.1 kcal/mol, energy change 5.2 ± 0.5 kcal/mol
- C=C(CBr)C(C)S: activation energy 60.0 ± 0.5 kcal/mol, energy change 7.9 ± 0.5 kcal/mol
- C=CC(C)(S)CBr: activation energy 60.2 ± 0.5 kcal/mol, energy change 8.7 ± 0.5 kcal/mol
- C[C@@H]1C[C@]1(C)SBr: activation energy 77.6 ± 2.1 kcal/mol, energy change 10.3 ± 0.5 kcal/mol


# COC(=O)/C=C(\O)Cc1ccc(F)cc1
- COC(=O)C1=C(O)CC2=CC1C(F)=CC2: activation energy 116.1 ± 1.1 kcal/mol, energy change 64.8 ± 1.1 kcal/mol